Calculated relative energies of isomers, eV (gas phase, electronic energies; best shapes found; ±0.03 eV)

C=C/C(=N/S)OC(C)N  0.00
C=C[C@@]1(O[C@@H](C)N)NS1  0.57
C=C=C(NS)OC(C)N  1.19